Isomers, calculated energies in kcal/mol (electronic energies, gas phase; best shapes found; from a machine-learned potential, ±0.6 kcal/mol)

isomer,energy
C=C(N)B(C)OC,0.0
COB(C)C(C)=N,0.8
C=[B-](OC)C(C)=[NH2+],26.2

---

isomer,energy
S=CC1=NCC=NO1,0.0
N=CC/N=C(\[O-])C#[S+],8.5
S=C=C1ONC2CN12,41.5

---

isomer,energy
COC1SC(N)=NP1C,0.0
COC1SC(=N)NP1C,2.4
COC(S)P(C)N=C=N,19.2
COC1S[PH]1(C)N=C=N,35.6

---

isomer,energy
NCC1CC(Cl)(Cl)NO1,0.0
N/C=C\CC(Cl)(Cl)NO,3.0
NC/C=C/C(Cl)(Cl)NO,12.6